Easiest reactions found, calculated (gas phase, electronic energies; reactants and products apart; closed-shell steps only; machine-learned potential)

N[C@H]1CC(Cl)=C[C@H]1O

| product | barrier (kcal/mol) | reaction energy (kcal/mol) | kind |
|---|---|---|---|
| N.OC1C=CC(Cl)=C1 | 62 ± 1 | 18 ± 1 | loss of ammonia |
| NC1C=CC(Cl)=C1.O | 63 ± 1 | 14 ± 1 | loss of water |
| C=C(Cl)CC(O)C=N | 69 ± 1 | 11 ± 1 |  |
| N=CCC(Cl)/C=C/O | 70 ± 1 | 14 ± 1 |  |
| C=C(Cl)CC(N)C=O | 76 ± 2 | 9 ± 1 |  |
| N[C@H]1C[C@H](Cl)[C@H]2O[C@H]21 | 77 ± 1 | 10 ± 1 |  |

C/C(=C\O)[C@H](C)[C@H](C)N(C)O

| product | barrier (kcal/mol) | reaction energy (kcal/mol) | kind |
|---|---|---|---|
| C/N=C(\C)C(C)/C(C)=C/O.O | 59 ± 1 | -28 ± 1 | loss of water |
| C=N[C@@H](C)[C@@H](C)/C(C)=C/O.O | 61 ± 1 | -23 ± 1 | loss of water |
| C[C@H]([C@H](C)N(C)O)[C@H](C)C=O | 67 ± 1 | -6 ± 1 | [1,3] hydrogen shift |
| C[C@@H]([C@@H](C)C=O)[C@H](C)N(C)O | 69 ± 1 | -5 ± 1 | [1,3] hydrogen shift |

C=C=C(F)CC.CC=C=C(O)S

| product | barrier (kcal/mol) | reaction energy (kcal/mol) | kind |
|---|---|---|---|
| C/C=C(C(O)=S)\C(C)=C(\F)CC | 16 ± 1 | -77 ± 1 | addition |
| C=CC(F)(CC)/C(=C/C)C(=O)S | 28 ± 1 | -71 ± 1 | addition |
| C=C(OC(S)=C=CC)C(F)CC | 56 ± 1 | -31 ± 1 | addition |